Isomers by computed energy, kJ/mol (gas phase, no zero-point energy; best shapes found)

| isomer | energy |
|---|---|
| CN[C@@H]1C[C@@H](C)N=C1PC | 0 |
| C=CN(C)C(/C=N/C)PC | 108 ± 3 |
| C=CN(C)/C(=C/NC)PC | 110 ± 3 |
| C=CN(C)C1=[PH](C)N(C)C1 | 293 ± 3 |
| C=C[NH+](C)/C(=C/NC)[P-]C | 303 ± 3 |

| isomer | energy |
|---|---|
| CC1CCCCC1=O | 0 |
| CC1(C=O)CCCC1 | 42 ± 1 |
| CCCCC(C)=C=O | 112 ± 1 |
| OC1CC12CCCC2 | 132 ± 1 |

| isomer | energy |
|---|---|
| CCC(=S)/C=C/COC | 0 |
| CCC1=CC(COC)S1 | 11 ± 3 |
| CCC(=S)/C=C\COC | 12 ± 3 |
| CC=C=CC(S)COC | 78 ± 3 |

| isomer | energy |
|---|---|
| C=C(C)CO[SiH2]O | 0 |
| CC1(O)CO[SiH2]C1 | 83 ± 2 |
| C[SiH2]OCC(C)=O | 88 ± 2 |
| CO[SiH2]CC(C)=O | 91 ± 2 |

| isomer | energy |
|---|---|
| CN1C(=O)N=CCC1SN | 0 |
| CNC(/C=C\N=C=O)SN | 62 ± 3 |
| [CH2-][NH+]1C(=O)N=CCC1SN | 296 ± 3 |

| isomer | energy |
|---|---|
| NC(=O)C(O)CC(=O)C[N+](=O)[O-] | 0 |
| NC(=O)C(O)CC(=O)CON=O | 2 ± 4 |
| C=[N+]([O-])OC(=O)CC(O)C(N)=O | 35 ± 4 |
| N[C@@]12OC[C@@]([N+](=O)[O-])(C[C@@H]1O)O2 | 83 ± 4 |
| [NH2+]=C1OC[C@@]([O-])([N+](=O)[O-])C[C@H]1O | 202 ± 4 |